Easiest reactions found, calculated (electronic energies, gas phase; relative to separate molecules; machine-learned potential)

reaction, barrier, reaction energy (kcal/mol)
C1=C(C2CC2)CC1.C=CN(C)C>>CN(C)CCC1CCC1=C1CC1,46 ± 1,-10 ± 1
C1=C(C2CO2)CC1.C=CN(C)C>>C[C@@H](N(C)C)[C@@]1([C@@H]2CO2)C=CC1,41 ± 1,-17 ± 1
C1=C(C2CO2)CC1.C=CN(C)C>>C[C@@H]([C@@H]1CC=C1[C@H]1CO1)N(C)C,41 ± 1,-20 ± 1
C1=C(c2cccs2)CC1.C=CN(C)C>>C[C@@H](N(C)C)[C@]1(c2cccs2)C=CC1,41 ± 1,-13 ± 1
C1=C(c2cccs2)CC1.C=CN(C)C>>C=C(C1C=CSC1=C1CCC1)N(C)C,60 ± 2,-4 ± 1